Isomers, calculated energies in kcal/mol (gas phase, electronic energies; best shapes found; ±0.6 kcal/mol)

C[C@@H]1O[SiH2]C[C@@H](C#N)O1 < CC(=O)OC(C#N)C[SiH3] < C=C(O)OC(C#N)C[SiH3]
0.0, 22.0, 49.5

---

C/C=C(\Cl)NP(C)S < C[C@@H]1SNP(C)[C@H]1Cl < C/C=C(\Cl)P(C)NS
0.0, 2.0, 18.6